Easiest reactions found, calculated (electronic energies, gas phase; reactants and products apart; closed-shell steps only)

From CO[C@@H]1[C@@H](C)N1N
- CC/C(=N/N)OC: Ea = 56.1 ± 0.5 kcal/mol, ΔE = -27.6 ± 0.5 kcal/mol
- COCC(C)N=N: Ea = 60.3 ± 0.5 kcal/mol, ΔE = -13.3 ± 0.5 kcal/mol
- COC1[C-](C)N1[NH3+]: Ea = 61.9 ± 0.5 kcal/mol, ΔE = 58.9 ± 0.5 kcal/mol
- CC(C=O)N(C)N: Ea = 68.2 ± 0.5 kcal/mol, ΔE = -24.0 ± 0.5 kcal/mol

---

From FC1=C(Br)ON1
- N=C(F)C(=O)Br: Ea = 16.3 ± 2.0 kcal/mol, ΔE = -80.0 ± 0.4 kcal/mol
- FC1(Br)[C]ON1: Ea = 45.2 ± 0.4 kcal/mol, ΔE = 30.1 ± 0.4 kcal/mol

---

From C=C(O)C(=O)Br
- Br.C=C=O.[C-]#[O+]: Ea = 42.9 ± 0.5 kcal/mol, ΔE = 22.3 ± 0.5 kcal/mol
- O=C1CC1(O)Br: Ea = 52.3 ± 0.4 kcal/mol, ΔE = 38.3 ± 0.4 kcal/mol
- C=C1OC1(O)Br: Ea = 58.0 ± 0.4 kcal/mol, ΔE = 41.7 ± 0.4 kcal/mol
- C=C=O.O[C]Br: Ea = 65.4 ± 0.4 kcal/mol, ΔE = 69.5 ± 0.4 kcal/mol
- CC(=O)C(=O)Br: Ea = 67.4 ± 0.4 kcal/mol, ΔE = -4.6 ± 0.4 kcal/mol
- Br.O=C1C=C1O: Ea = 70.6 ± 0.5 kcal/mol, ΔE = 50.5 ± 0.5 kcal/mol

---

From CC/N=C(\CCl)C(C)=N
- C=C([NH-])/C(CCl)=[NH+]/CC: Ea = 49.4 ± 0.6 kcal/mol, ΔE = 32.9 ± 2.1 kcal/mol
- C=C(/N=C\C)C(C)=N.Cl: Ea = 57.4 ± 0.7 kcal/mol, ΔE = 15.0 ± 0.6 kcal/mol
- C.C=N/C(=C\Cl)C(C)=N: Ea = 80.7 ± 2.1 kcal/mol, ΔE = 22.6 ± 0.6 kcal/mol
- C/C=N/C(CCl)=C(\C)N: Ea = 85.0 ± 0.7 kcal/mol, ΔE = -2.6 ± 0.6 kcal/mol
- CCNC1(CCl)N=C1C: Ea = 86.2 ± 0.6 kcal/mol, ΔE = 23.2 ± 0.6 kcal/mol

---

From BrSC1CN1.C=CP1CC1C
- C[C@@H]1CP1CCN1C[C@@H]1SBr: Ea = 52.3 ± 0.8 kcal/mol, ΔE = -19.2 ± 0.8 kcal/mol
- C[C@@H]1CP1[C@H](C)N1C[C@@H]1SBr: Ea = 74.0 ± 0.8 kcal/mol, ΔE = -19.8 ± 0.8 kcal/mol

---

From C=C(CC)NOCCl
- CCC(C)=N.O=CCl: Ea = 27.0 ± 0.6 kcal/mol, ΔE = -36.7 ± 0.6 kcal/mol
- CCC(=N)COCCl: Ea = 41.4 ± 2.1 kcal/mol, ΔE = -34.1 ± 0.6 kcal/mol
- C=C(N)CC.O=CCl: Ea = 42.5 ± 2.1 kcal/mol, ΔE = -32.4 ± 0.6 kcal/mol
- CC/C(C)=N\OCCl: Ea = 53.4 ± 0.6 kcal/mol, ΔE = -14.9 ± 0.6 kcal/mol

---

From B/C(O)=C\C=C.BCC(N)O
- B[C@@H](O)/C=C\CBC[C@@H](N)O: Ea = 17.8 ± 0.8 kcal/mol, ΔE = -19.4 ± 0.8 kcal/mol

---

From CN/C(N)=C(/OC=O)SC
- C.C/N=C(\N)C(=S)OC=O: Ea = 56.3 ± 0.7 kcal/mol, ΔE = 7.3 ± 0.7 kcal/mol

---

From C=CC(C)(C=O)CCN=S
- C=C[C@@]1(C)CC=NS[C@H]1O: Ea = 22.7 ± 2.1 kcal/mol, ΔE = -32.3 ± 2.1 kcal/mol
- C[C@@H]1[N+]([S-])=CC[C@]1(C)C=O: Ea = 45.7 ± 2.1 kcal/mol, ΔE = -33.8 ± 2.1 kcal/mol
- C=CC(C)(C=O)C/C=N/S: Ea = 52.9 ± 2.1 kcal/mol, ΔE = -18.9 ± 2.1 kcal/mol
- C#C.C/C(=C\O)CCN=S: Ea = 73.6 ± 2.1 kcal/mol, ΔE = 45.0 ± 2.1 kcal/mol
- C=CC(C)=C=O.CCN=S: Ea = 78.6 ± 2.1 kcal/mol, ΔE = 17.6 ± 2.1 kcal/mol

---

From C/C=C1\COC[C@@H](N)[C@H]1C
- C=C(CC)[C@H](C)[C@H](N)C=O: Ea = 61.7 ± 0.7 kcal/mol, ΔE = 0.0 ± 0.7 kcal/mol
- [CH2-][OH+]C/C(=C\C)C(C)C=N: Ea = 100.2 ± 0.7 kcal/mol, ΔE = 95.6 ± 0.7 kcal/mol

---

From NN(F)F.O=C[SiH]1CN1
- N=NF.O[C@@H]1CN[Si@H]1F: Ea = -5.8 ± 0.7 kcal/mol, ΔE = -113.8 ± 0.6 kcal/mol

---

From C[SiH2]COCC(C)CN
- C=[O+][CH-]C(C)CN.C[SiH3]: Ea = 76.8 ± 0.6 kcal/mol, ΔE = 76.8 ± 0.7 kcal/mol
- C=N.CCCOC[SiH2]C: Ea = 86.5 ± 2.1 kcal/mol, ΔE = 22.0 ± 0.6 kcal/mol